Calculated reaction energies (gas phase, no zero-point energy; relative to the pair in contact; products in contact; ±0.04 eV)

reaction, reaction energy (eV)
C=[N+]([O-])[O-].O=[N+]([O-])c1ccccc1 >> C[N+](=O)[O-].[O-][N+]([O-])=C1C=C=CC=C1  1.31